Computed reactant, transition state and product (gas phase, no zero-point energy; from a machine-learned potential, ±0.6 kcal/mol)

CC(O)C1(N)CCC1 → C=CC1(N)CCC1.O (loss of water)

21
reactant, positions in Å
C 1.525 1.051 -1.384
C 0.526 -0.068 -1.171
O -0.447 -0.107 -2.216
C -0.259 0.067 0.117
N -0.981 1.331 0.105
C 0.540 -0.102 1.429
C -0.591 -1.005 1.973
C -1.101 -1.177 0.524
H 2.074 0.901 -2.315
H 1.011 2.008 -1.416
H 2.250 1.073 -0.569
H 1.054 -1.029 -1.134
H 0.010 -0.065 -3.057
H -1.524 1.432 0.953
H -1.635 1.325 -0.668
H 1.460 -0.663 1.266
H 0.771 0.817 1.964
H -1.293 -0.451 2.595
H -0.294 -1.905 2.506
H -0.720 -2.088 0.063
H -2.172 -1.107 0.348

21
transition state, 68.9 kcal/mol above the reactant
C 1.448 1.283 -1.416
C 0.781 0.126 -0.966
O -0.687 0.432 -2.285
C -0.077 0.076 0.248
N -0.743 1.349 0.439
C 0.692 -0.348 1.535
C -0.497 -1.266 1.900
C -0.958 -1.187 0.428
H 2.354 1.147 -1.991
H 0.400 1.208 -2.235
H 1.363 2.171 -0.808
H 1.093 -0.840 -1.345
H -0.786 -0.177 -3.026
H -1.257 1.346 1.311
H -1.411 1.473 -0.315
H 1.589 -0.919 1.301
H 0.951 0.470 2.204
H -1.195 -0.777 2.577
H -0.259 -2.249 2.295
H -0.577 -2.024 -0.158
H -2.017 -1.054 0.218

21
product, 11.2 kcal/mol relative to the reactant
C 1.544 1.209 -1.471
C 1.196 0.109 -0.798
O -1.578 0.865 -2.364
C 0.229 0.057 0.340
N -0.447 1.331 0.515
C 0.806 -0.431 1.698
C -0.449 -1.310 1.892
C -0.709 -1.192 0.374
H 2.269 1.166 -2.271
H -0.627 0.719 -2.391
H 1.126 2.170 -1.207
H 1.646 -0.842 -1.064
H -1.921 0.438 -3.150
H -0.926 1.350 1.405
H -1.153 1.449 -0.205
H 1.701 -1.033 1.553
H 1.015 0.356 2.421
H -1.216 -0.809 2.480
H -0.299 -2.308 2.297
H -0.276 -2.032 -0.169
H -1.727 -1.024 0.030

Changing bonds at start, saddle and product (Å; atoms numbered as listed): C1-H10 1.09, 1.33, 2.41; C2-O3 1.43, 2.00, 3.27; O3-H10 2.69, 1.34, 0.96


C=C1O[C@@](C)(CO)[C@@](N)(F)S1 → C=C1OC(C)(CO)C(=N)S1.F (loss of hydrogen fluoride)

21
reactant, positions in Å
C -2.806 1.859 0.324
C -1.681 1.152 0.411
O -0.989 0.737 -0.685
C 0.023 -0.233 -0.396
C -0.559 -1.630 -0.458
C 1.095 -0.016 -1.463
O 2.304 -0.680 -1.125
C 0.547 0.110 1.012
N 1.194 -0.958 1.663
F 1.412 1.222 0.870
S -0.914 0.648 1.917
H -3.235 2.071 -0.641
H -3.286 2.223 1.217
H -1.095 -1.736 -1.400
H -1.244 -1.805 0.368
H 0.236 -2.372 -0.415
H 0.739 -0.437 -2.402
H 1.250 1.052 -1.594
H 2.863 -0.036 -0.687
H 1.960 -1.300 1.098
H 1.528 -0.689 2.576

21
transition state, 24.8 kcal/mol above the reactant
C -2.721 2.015 0.375
C -1.675 1.195 0.401
O -1.217 0.510 -0.668
C -0.113 -0.363 -0.418
C -0.548 -1.793 -0.703
C 1.079 0.050 -1.322
O 2.280 -0.441 -0.816
C 0.251 -0.214 1.034
N 1.111 -1.033 1.575
F 2.163 1.218 0.885
S -0.731 0.878 1.867
H -3.263 2.167 -0.545
H -3.026 2.533 1.269
H -0.959 -1.824 -1.710
H -1.304 -2.130 0.004
H 0.315 -2.455 -0.658
H 0.886 -0.359 -2.316
H 1.084 1.140 -1.365
H 2.468 0.281 -0.085
H 1.781 -1.398 0.896
H 1.480 -0.797 2.483

21
product, -4.7 kcal/mol relative to the reactant
C -3.210 1.619 0.425
C -1.994 1.108 0.595
O -1.155 0.817 -0.435
C -0.178 -0.169 -0.102
C -0.697 -1.554 -0.448
C 1.080 0.206 -0.880
O 2.109 -0.744 -0.667
C 0.078 -0.060 1.394
N 1.121 -0.566 1.911
F 4.200 -0.063 -2.044
S -1.237 0.803 2.164
H -3.589 1.789 -0.570
H -3.810 1.885 1.281
H -0.872 -1.612 -1.521
H -1.635 -1.744 0.074
H 0.032 -2.307 -0.164
H 0.851 0.212 -1.943
H 1.395 1.210 -0.582
H 3.483 -0.362 -1.518
H 2.189 -0.851 0.297
H 1.182 -0.435 2.917

Bond lengths, start to saddle to product (Å; atoms in order): O7-H19 0.96, 1.05, 1.66; C8-F10 1.42, 2.39, 5.37; N9-H20 1.01, 1.02, 1.96; O7-H20 2.33, 2.02, 0.97; F10-H19 2.47, 1.38, 0.94


CC1(N)SC2=C1C2 → C/C(N)=C1\CC1=S (ring opening)

14
reactant, positions in Å
C -0.446 1.281 0.598
C -0.375 -0.217 0.417
N -1.623 -0.829 0.690
S 1.205 -0.950 1.242
C 1.418 -1.172 -0.499
C 0.241 -0.643 -0.912
C 1.468 -0.126 -1.591
H -0.740 1.526 1.618
H 0.517 1.747 0.403
H -1.192 1.676 -0.092
H -1.586 -1.828 0.549
H -1.930 -0.643 1.635
H 1.668 -0.504 -2.581
H 1.855 0.869 -1.386

14
transition state, 2.2 kcal/mol above the reactant
C -0.436 1.272 0.608
C -0.461 -0.201 0.325
N -1.614 -0.840 0.681
S 1.382 -0.944 1.303
C 1.366 -1.064 -0.430
C 0.177 -0.672 -0.938
C 1.477 -0.139 -1.567
H -0.724 1.475 1.637
H 0.554 1.687 0.440
H -1.151 1.749 -0.065
H -1.657 -1.813 0.429
H -1.951 -0.649 1.610
H 1.677 -0.542 -2.549
H 1.841 0.871 -1.396

14
product, -49.0 kcal/mol relative to the reactant
C -1.255 1.302 -0.368
C -0.603 0.094 0.216
N -1.367 -0.685 1.024
S 2.196 -2.546 0.855
C 1.666 -1.188 0.153
C 0.671 -0.259 -0.057
C 1.957 -0.039 -0.786
H -1.640 1.952 0.419
H -0.539 1.860 -0.965
H -2.092 1.009 -1.002
H -0.933 -1.455 1.505
H -2.232 -0.333 1.386
H 2.012 -0.258 -1.848
H 2.638 0.735 -0.444

Bond lengths, start to saddle to product (Å; atoms in order): C2-S4 1.93, 2.21, 3.90